Calculated reaction energies (gas phase, no zero-point energy; reactants and products apart; machine-learned potential, ±0.7 kcal/mol)

CSC1=C2ONC(C)=C2C1
- CS[C@]12C[C@@]1(C(C)=N)C2=O: energy change -44.6 kcal/mol
- C=C(SC)C1=C=C(C)NO1: energy change 0.2 kcal/mol
- CSC1CC2=C1ON=C2C: energy change -27.6 kcal/mol
- CS[C@]12C[C@]13C(C)=NO[C@@H]32: energy change -10.5 kcal/mol
Br.O=C=NCC(F)(F)F
- O=C(Br)NCC(F)(F)F: energy change -16.7 kcal/mol
- O/C(Br)=N/CC(F)(F)F: energy change 0.1 kcal/mol
- FC(F)(F)CBr.N=C=O: energy change -2.4 kcal/mol
CC#CCN=C=O.F
- CC#CC/N=C(/O)F: energy change 3.0 kcal/mol
- C/C(F)=C\CN=C=O: energy change -25.7 kcal/mol